Easiest reactions found, calculated (electronic energies, gas phase; ±3 kJ/mol)

C/C=C(C#N)\N=C(\C)N
1. CC/C(C#N)=N\C(C)=N; barrier 164 kJ/mol; ΔE = +37 kJ/mol  ([1,5] hydrogen shift)